Loss of hydrogen chloride, calculated (gas phase, electronic energies; products apart; closed-shell steps only; machine-learned potential, ±3 kJ/mol)

barrier, reaction energy in kJ/mol
- CSCC(O)Cl → CS/C=C/O.Cl: 193, +85
- CCC(Cl)(OBr)O/N=C(\C)N → C/C=C(/OBr)O/N=C(\C)N.Cl: 148, +90
- CC[C@@H]1CSC[C@]1(Cl)ONC → CCC1CSC=C1ONC.Cl: 163, +86
- C=C1CCC(Cl)(CP)SC1 → C=C1CC=C(CP)SC1.Cl: 155, +70
- CCC(F)C(C)(C)Cl → CCC(F)=C(C)C.Cl: 237, +81
- C=NC[C@@H](C)C#C[C@@H](C)Cl → C=CC#CC(C)CN=C.Cl: 227, +69
- CC[C@@H]1CSC[C@]1(Cl)ONC → CCC1=C(ONC)CSC1.Cl: 156, +85
- N[C@@H]1NN1[C@@H](N)Cl → Cl.N=CN/N=C/N: 272, -26
- C[C@@H](N)C[C@@H](C)Cl → C/C=C/C(C)N.Cl: 234, +86
- CC(Cl)(C#N)CCO → C/C(C#N)=C/CO.Cl: 243, +54